Loss of formaldehyde: 25 computed examples (electronic energies, gas phase; products apart; closed-shell steps only)

barrier, reaction energy in kcal/mol
COC(C)(OC)S(C)(=O)=O>>C=O.COC(C)=S(C)(=O)O  96.0 ± 0.7  69.0 ± 0.7
C#CC(CCOC)(OC)OC>>C#CC(CC)(OC)OC.C=O  89.4 ± 2.1  8.7 ± 0.4
COC(CCC#N)(OC)c1ccc(N)cc1>>C=O.CO/C(CCC#N)=C1/C=CC(N)=CC1  70.5 ± 1.1  49.1 ± 1.1
COC(C#N)(CCC(=O)O)OC>>C=O.COC(=C=N)CCC(=O)O  62.0 ± 0.8  42.4 ± 0.8
CSC(C)C(=N)CO>>C=O.CSC(C)C=N  99.5 ± 0.6  25.8 ± 0.6
C=CC(C)(OC)OC>>C/C=C(/C)OC.C=O  47.0 ± 0.3  14.1 ± 0.3
C=C(C)C(CSC)(OC)OC>>C=O.COC(CSC)=C(C)C  47.2 ± 0.8  13.7 ± 0.8
CC(C)(Cl)C(C#N)CO>>C=O.CC(C)(Cl)CC#N  95.5 ± 0.6  17.6 ± 0.6
C/C(N)=C(/CC=N)OCO>>C=O.CC(N)C(=O)CC=N  38.1 ± 0.7  9.1 ± 0.7
C#CC(CC#CC)(OC)OC>>C=C=C(CC#CC)OC.C=O  51.8 ± 0.5  10.8 ± 0.5
COC(CCCO)OC>>C=O.CCC(OC)OC  92.0 ± 0.4  18.5 ± 0.4
CCC(F)(CO)CNC>>C=O.CCC(F)CNC  101.9 ± 0.6  23.5 ± 0.6
COC(CCO)(CP(C)C)OC>>C=O.COC(C)(CP(C)C)OC  97.4 ± 0.8  18.8 ± 0.8
CC(C)(Cl)C(C#N)CO>>C=O.CC(C)(Cl)C=C=N  52.9 ± 0.6  44.6 ± 0.6
CC1C(CO)=CNCN1C>>C=O.CC1C=CNCN1C  66.7 ± 0.7  20.0 ± 0.7
COC(C)(OC)c1ccco1>>C=O.CO/C(C)=C1\CC=CO1  58.3 ± 0.5  34.0 ± 0.4
C#CC(CCOC)(OC)OC>>C=O.COCCC1(OC)C=C1  72.1 ± 0.4  30.1 ± 0.5
C=CCCC(OC)(OC)S(C)=O>>C=CCC[C-](OC)[S+](C)O.C=O  98.7 ± 2.2  46.5 ± 0.8
O=C(CO)C1=CCCC1=O>>C=O.O=C=C1CCCC1=O  61.2 ± 0.4  25.3 ± 0.4
COC(CC(C)=O)(OC)C1CO1>>C=O.CO[C@H](CC(C)=O)[C@H]1CO1  81.4 ± 0.5  14.2 ± 0.5
COC(C)(OC)C(=O)O>>C=O.COC(C)(O)C=O  84.4 ± 0.4  30.0 ± 0.4
C#C[C@H](OC)[C@](C)(Br)CC>>C=C=CC(C)(Br)CC.C=O  49.0 ± 0.7  7.5 ± 0.7
COC(CC1CC1)(OC)S(C)(=O)=O>>C=O.COC(CC1CC1)=S(C)(=O)O  97.9 ± 0.9  66.5 ± 0.9
COC(CC(C)(C)C)(OC)C(F)F>>C=O.COC(CC(C)(C)C)C(F)F  90.4 ± 2.2  11.9 ± 0.9
CC#CC(CC)(OC)OC>>C=O.CC=C=C(CC)OC  45.6 ± 0.4  13.7 ± 0.4